[1,3] hydrogen shift, calculated (gas phase, electronic energies; closed-shell steps only; ±0.7 kcal/mol)

(barrier, reaction energy; kcal/mol)
CC(=O)OCCC(Br)[N+](=O)[O-] | CC(=O)OCC/C(Br)=[N+](/[O-])O | 65 | 14
CCC1(C)CO/C1=C(\N)NC | CCC1(C)CO/C1=C(\[NH3+])[N-]C | 54 | 44
CN[Si](N)(O)C(C)C | CN[Si]([NH3+])(O)[C-](C)C | 73 | 60
C=C1C=CN(C)CC1=O | C=C1C=CN(C)C=C1O | 65 | 2
C/C(CC=O)=C(\CBr)NCO | CC(/C=C/O)=C(\CBr)NCO | 69 | 7
C/C(CC[SiH3])=C(/N)CS | CC(CC[SiH3])C(=N)CS | 70 | -1